Calculated reactions (gas phase, electronic energies; relative to separate molecules; closed-shell steps only)

From BrC1=CC2C=CC2=CO1
- C#C/C=C\C=C\C(=O)Br: Ea = 39.1 ± 0.6 kcal/mol
- Br/C1=C/C=C\C=C=CO1: Ea = 40.8 ± 0.6 kcal/mol  (ring opening)
- BrC1=CC2=C(C=C2)CO1: Ea = 79.3 ± 0.6 kcal/mol  ([1,3] hydrogen shift)
From OCC1=CC(NO)CC1
- N=O.OCC1C=CCC1: Ea = 57.6 ± 0.7 kcal/mol
- N=C1C=C(CO)CC1.O: Ea = 60.2 ± 0.6 kcal/mol  (loss of water)
- ON[C@@H]1CC[C@]2(CO2)C1: Ea = 67.9 ± 0.6 kcal/mol
- OC[C@@H]1CC[C@H]2NO[C@@H]12: Ea = 73.9 ± 0.7 kcal/mol
- C=O.ONC1C=CCC1: Ea = 92.0 ± 0.6 kcal/mol  (loss of formaldehyde)
From N=NCC/C(S)=C\O
- OC1NNCCC1=S: Ea = 27.0 ± 0.6 kcal/mol
- N=NCCC(=S)CO: Ea = 59.6 ± 0.6 kcal/mol  ([1,3] hydrogen shift)
- N/N=C/C/C(S)=C\O: Ea = 68.5 ± 0.6 kcal/mol  ([1,3] hydrogen shift)
- C=C(S)C=O.CN=N: Ea = 68.7 ± 0.6 kcal/mol
From CC1(O)CC=NC1
- C=CNCC(C)=O: Ea = 62.1 ± 0.5 kcal/mol
- CC1=CC=NC1.O: Ea = 62.3 ± 0.5 kcal/mol  (loss of water)
- CC1=CN=CC1.O: Ea = 69.1 ± 0.5 kcal/mol  (loss of water)
- C=C1CC=NC1.O: Ea = 69.8 ± 0.5 kcal/mol  (loss of water)
- C=NCCC(C)=O: Ea = 73.7 ± 0.6 kcal/mol
- C[C@@]12CN[C@@H](C1)O2: Ea = 79.5 ± 0.5 kcal/mol
- C/N=C\CC(C)=O: Ea = 84.4 ± 0.5 kcal/mol
- C/C=N\CC(C)=O: Ea = 85.9 ± 0.5 kcal/mol
- C.O=C1CC=NC1: Ea = 88.5 ± 0.5 kcal/mol  (loss of methane)
From C=C=C=C/N=C/CC
- CCC1CC#CC=N1: Ea = 36.5 ± 0.6 kcal/mol  (ring closure (ring of 6))
From C[C@@H]1C=NC[C@@H]([SiH3])C1
- C=C[SiH3].C=N/C=C/C: Ea = 60.7 ± 0.6 kcal/mol  (retro-[4+2] cycloaddition)
- C=NCC(C)CC=[SiH2]: Ea = 80.2 ± 0.6 kcal/mol
- C[C@@H]1[C]NC[C@@H]([SiH3])C1: Ea = 80.7 ± 0.6 kcal/mol  ([1,2] hydrogen shift)
- C=NCC(C)/C=C/[SiH3]: Ea = 90.4 ± 0.6 kcal/mol
- C=N/C=C(/C)CC[SiH3]: Ea = 102.7 ± 0.6 kcal/mol
From N[SiH2]C[SiH](O)S
- N[SiH2]C[SiH]([OH2+])[S-]: Ea = 34.3 ± 0.4 kcal/mol  ([1,3] hydrogen shift)
- C[SiH2]N.O[SiH]=S: Ea = 50.4 ± 0.4 kcal/mol
- C=[Si](O)S.N[SiH3]: Ea = 64.7 ± 0.4 kcal/mol
From C=C=C1BNC1.CN1C2CN21
- C=C=C1CN[BH-]1[N+](=C)/C=N/C: Ea = 16.5 ± 0.8 kcal/mol
- C=C1N(C)[C@@H]2CN2[C@]12BNC2: Ea = 32.5 ± 2.1 kcal/mol
From C=C1CCOC(CC)(NC)O1
- CC/C(=N\C)OCCC(C)=O: Ea = 27.3 ± 0.8 kcal/mol
- C=C(O)CCO/C(CC)=N/C: Ea = 35.3 ± 0.8 kcal/mol
- C=C(O)CCO/C(=C/C)NC: Ea = 45.6 ± 0.8 kcal/mol
- C=C1CCO/C(=N\C)O1.CC: Ea = 107.5 ± 0.8 kcal/mol  (loss of ethane)
From CC(=N)C1(C)NNC1=S
- C/C(N)=C(\C)NN=C=S: Ea = 37.6 ± 0.7 kcal/mol
- CC(=N)C1(C)NN=C1S: Ea = 49.3 ± 0.6 kcal/mol  ([1,3] hydrogen shift)
From CC1(Br)C(=S)CCN1SCO
- Br.C=C1C(=S)CCN1SCO: Ea = 21.4 ± 0.8 kcal/mol  (loss of hydrogen bromide)
- C=O.CC1(Br)C(=S)CCN1S: Ea = 54.2 ± 0.8 kcal/mol  (loss of formaldehyde)
- CC1(Br)C(S)=CCN1SCO: Ea = 61.8 ± 0.8 kcal/mol  ([1,3] hydrogen shift)
- C/C(=N\SCO)C(=S)CCBr: Ea = 70.7 ± 0.8 kcal/mol
From C=C(N)N.C=C=NC[SiH3]
- C=C(CC(=N)N)NC[SiH3]: Ea = 17.4 ± 0.7 kcal/mol  (addition)
- C/C(CC(=N)N)=N/C[SiH3]: Ea = 18.9 ± 0.6 kcal/mol  (addition)
- C=C=NC[SiH2]CC(N)N: Ea = 32.7 ± 0.6 kcal/mol  (addition)
- C#CN(C[SiH3])C(C)(N)N: Ea = 32.7 ± 0.7 kcal/mol  (addition)
- C=C(/N=C/[SiH3])C(C)(N)N: Ea = 34.1 ± 0.6 kcal/mol  (addition)